Calculated reactions, lowest barriers found (gas phase, no zero-point energy; products apart; closed-shell steps only; from a machine-learned potential, ±0.6 kcal/mol)

product, barrier, reaction energy (kcal/mol)

Start: C=C(O)C(Br)C=N
N[C@H]1CC(=O)[C@@H]1Br	29.9	-1.7
C=C=O.N/C=C/Br	31.4	21.2
CC(=O)C(Br)C=N	62.5	-8.9
C=C(O)/C(Br)=C\N	64.2	0.0

Start: CC1=CC(=S)N=CCC1
C=CN1C(=S)C1C(=C)C	54.9	39.7
C[C@]12CC[C@H]1N=C1S[C@H]12	55.6	45.1
CC1=CCCN=C2SC12	59.7	15.3
C[C@H]1CC=CN=C2S[C@H]21	60.1	14.7
C=C1C=C(S)N=CCC1	64.6	6.5
CC1=CCC=NC(S)=C1	64.8	-0.9

Start: CNC(=O)C(C)NC
C/N=C(/O)C(C)NC	49.5	17.6
CN/C(C)=C(/O)NC	68.3	26.3
C/C=C(/O)NC.C=N	73.3	44.7
C/C=N/C.CN.[C-]#[O+]	74.7	37.2
CN/C(C)=C(\[O-])[NH2+]C	79.6	47.8
CCNC.CN=C=O	87.0	21.3

Start: BN=C(C)C(C)(C)O
B/N=C(/C)C(=C)C.O	72.4	13.0
BN=CC.CC(C)=O	89.1	14.6
B/N=C(\C)C(C)=O.C	90.6	13.7

Start: C#CCON(C)[SiH3]
C#CCO[SiH2]NC	41.9	-76.2
C#CCO.C=N[SiH3]	55.4	-18.0
C#CC=O.CN[SiH3]	58.2	-27.3
C#CCO.CN=[SiH2]	65.0	1.1

Start: NC1(C[SiH3])C=CCO1
N=C(/C=C\CO)C[SiH3]	45.1	7.1
NC(/C=C\CO)=C/[SiH3]	51.0	10.7
N.[SiH3]Cc1ccco1	58.7	0.1
C[SiH3].Nc1ccco1	63.9	5.1
C=[SiH2].NC1=CCCO1	65.8	42.1
C[SiH3].N=C1C=CCO1	69.4	6.8
C=CCOC(=N)C[SiH3]	77.2	6.0
[SiH3]C[C@]12N[C@H]1CCO2	79.0	14.0